Isomers by computed energy, kcal/mol (gas phase, electronic energies; best shapes found; ±0.8 kcal/mol)

isomer,energy
C#CC1(OC)N=CC=C1C=O,0.0
C#C[C@@]1(OC)N=C[C@H]2OC=C21,43.8
C#CC(C#C)(/N=C\C=O)OC,46.5